Computed reactions, easiest found (gas phase, electronic energies; reactants and products apart; closed-shell steps only; machine-learned potential)

Start: C[C@H]1[C@@H](C)CC(=N)[C@@H]1C

| product | barrier (kcal/mol) | reaction energy (kcal/mol) |
|---|---|---|
| C=CC(C)C/C(N)=C\C | 70.3 ± 0.6 | 22.9 ± 0.6 |
| CC[C@@H](C)[C@@H](C)CC#N | 95.2 ± 0.7 | 1.1 ± 0.6 |
| CC(C)[C@H](C)[C@@H](C)C#N | 95.4 ± 0.7 | 0.5 ± 0.6 |

Start: C=CO/C=C/SN

| product | barrier (kcal/mol) | reaction energy (kcal/mol) |
|---|---|---|
| C#CSN.CC=O | 59.6 ± 0.5 | 22.1 ± 0.5 |
| C=COC=C=S.N | 60.4 ± 0.5 | 18.6 ± 0.5 |
| C#C.NSCC=O | 63.0 ± 0.5 | 23.3 ± 0.5 |
| NS/C=C/CC=O | 68.2 ± 0.5 | -16.9 ± 0.5 |

Start: CC(Br)c1ccco1

| product | barrier (kcal/mol) | reaction energy (kcal/mol) |
|---|---|---|
| C/C=C1/OC=CC1Br | 40.7 ± 2.1 | 15.4 ± 0.6 |
| C/C=C1/C=CC(Br)O1 | 41.8 ± 0.6 | 10.7 ± 0.6 |
| C/C(Br)=C/C=C\C=O | 81.3 ± 0.6 | 15.6 ± 0.6 |
| Br[C@H]1C[C@@]12C=CCO2 | 84.4 ± 0.6 | 32.7 ± 0.6 |
| Br[C@H]1C[C@]12C=CCO2 | 85.2 ± 0.6 | 34.5 ± 0.6 |
| C/C(Br)=C1\C=CCO1 | 89.5 ± 0.6 | 15.3 ± 0.6 |

Start: [BH3-]O[N+](=O)/C=C\[SiH3]

| product | barrier (kcal/mol) | reaction energy (kcal/mol) |
|---|---|---|
| BO/[N+]([O-])=C\C[SiH3] | 21.4 ± 0.5 | -37.6 ± 0.5 |
| [BH3-]O[N+](O)=C=C[SiH3] | 72.4 ± 0.5 | 26.6 ± 0.5 |

Start: CC[Si@](C)(O)O[C@@H]([SiH3])Br

| product | barrier (kcal/mol) | reaction energy (kcal/mol) |
|---|---|---|
| CC[Si](C)(O)OC[SiH2]Br | 36.6 ± 0.6 | -32.8 ± 0.6 |
| CC[Si](C)(O)Br.O=C[SiH3] | 39.5 ± 0.7 | 18.9 ± 0.6 |
| CC.C[Si](=O)OC([SiH3])Br | 64.5 ± 0.6 | 40.1 ± 0.6 |
| CC[SiH](C)O.O=C([SiH3])Br | 67.4 ± 0.6 | 43.2 ± 0.6 |
| C.CC[Si](=O)OC([SiH3])Br | 68.3 ± 0.6 | 40.3 ± 0.6 |
| CC[Si@@]1(O)C[SiH2][C@@H](Br)O1.[H][H] | 77.9 ± 0.6 | 9.8 ± 0.6 |
| C=[Si](O)CC.OC([SiH3])Br | 81.7 ± 0.7 | 83.7 ± 0.6 |

Start: C=CC(=C)C.CC(Br)CO

| product | barrier (kcal/mol) | reaction energy (kcal/mol) |
|---|---|---|
| C/C(=C/CBr)CC(C)CO | 61.9 ± 0.7 | -20.2 ± 0.7 |
| C=C[C@H](C)COC[C@H](C)Br | 62.1 ± 0.7 | -8.4 ± 0.7 |
| C/C=C(\C)COCC(C)Br | 72.3 ± 0.8 | -11.6 ± 0.7 |
| C=C(C)CCCC(Br)CO | 88.5 ± 0.8 | -19.2 ± 0.7 |

Start: C[C@H]1C[C@@H](Br)[C@@H](N)[C@](C)(O)C1

| product | barrier (kcal/mol) | reaction energy (kcal/mol) |
|---|---|---|
| C=C1C[C@@H](C)C[C@@H](Br)[C@H]1N.O | 69.7 ± 0.8 | 15.6 ± 0.8 |
| CC1=C[C@@H](C)C[C@@H](Br)[C@H]1N.O | 75.8 ± 0.8 | 14.5 ± 0.8 |
| CC(=O)[C@H](N)[C@H](Br)CC(C)C | 86.5 ± 0.8 | 10.5 ± 0.8 |
| CC(=O)C[C@@H](C)C[C@@H](Br)CN | 89.8 ± 0.8 | 11.3 ± 0.8 |
| C[C@@H](CCBr)C[C@@](C)(O)C=N | 102.6 ± 0.8 | 23.0 ± 0.8 |
| C=C(O)[C@H](N)[C@H](Br)CC(C)C | 113.3 ± 0.8 | 22.2 ± 0.8 |

Start: NC([BH2-][OH+]CNCN1NO1)=C(Cl)Cl

| product | barrier (kcal/mol) | reaction energy (kcal/mol) |
|---|---|---|
| NC([BH2-]OC[NH2+]CN1NO1)=C(Cl)Cl | 29.4 ± 0.9 | 0.5 ± 0.9 |